Computed reactions and their energies (gas phase, electronic energies; reactants and products apart; closed-shell steps only; from a machine-learned potential)

From C=C1NCO1

| product | reaction energy (kcal/mol) | kind |
|---|---|---|
| C=[NH+]C(=C)[O-] | 3.0 ± 0.4 | ring opening |
| C=C=N.C=O | 13.2 ± 0.3 | retro-[2+2] cycloaddition |
| CC1=[NH+][CH-]O1 | 29.8 ± 0.4 | [1,4] hydrogen shift |

* * *

From CC(=C=N)/C=C/CC(Cl)N=N

| product | reaction energy (kcal/mol) | kind |
|---|---|---|
| C/C(C#N)=C/CCC(Cl)N=N | -24.7 ± 0.8 | [1,5] hydrogen shift |
| C=CC(N/N=C\Cl)C(C)=C=N | 2.5 ± 0.8 | [3,3] sigmatropic shift |
| CC1=C([NH-])[N+](=N)C(Cl)CC=C1 | 5.4 ± 2.2 | ring closure (ring of 7) |
| C[C@]1(/C=C/C[C@@H](Cl)N=N)C=N1 | 20.0 ± 0.8 |  |
| CC(=C=N)C1=CCC=NN1.Cl | -10.2 ± 0.8 | loss of hydrogen chloride |

* * *

From ClCCC1CN=CO1

| product | reaction energy (kcal/mol) | kind |
|---|---|---|
| O=CN1CC1CCCl | 17.9 ± 0.6 | [1,3] shift of a group |
| C=CC1CN=CO1.Cl | 20.5 ± 0.6 | loss of hydrogen chloride |
| O/C=N\C/C=C\CCl | 18.4 ± 0.6 |  |
| O/C=N\C/C=C/CCl | 15.4 ± 0.6 |  |
| O=C/N=C\CCCCl | 6.4 ± 0.6 |  |
| [C-]#[N+]CC(O)CCCl | 18.8 ± 0.6 |  |
| O=CNC/C=C/CCl | 0.7 ± 0.6 |  |
| O=CNC/C=C\CCl | 1.5 ± 0.6 |  |

* * *

From CC(C)=CN=N.CNC(C)P

| product | reaction energy (kcal/mol) | kind |
|---|---|---|
| CC(C)=CN(C)C(C)P.N=N | 9.0 ± 0.8 |  |